Lowest calculated barriers found (gas phase, electronic energies; reactants and products apart; closed-shell steps only)

product, barrier, reaction energy (kJ/mol)

Reactions of O=C1N=CCOC1=S
C=CN=C=O.O=C=S	171 ± 3	-119 ± 2  (retro-[4+2] cycloaddition)
Oc1nccoc1=S	321 ± 2	-45 ± 2  ([1,5] hydrogen shift)
[O-]/C(C#[S+])=N/C1CO1	381 ± 9	256 ± 2  ([1,4] shift of a group)

---

Reactions of CC1=CC(C)(N)CB(N)O1
CC1=[C-]C(C)([NH3+])CB(N)O1	289 ± 3	278 ± 3  ([1,3] hydrogen shift)
C=C(C)OB(N)CC(C)=N	311 ± 9	58 ± 3
C[C@@]12[CH-][C@@](C)([NH2+]1)OB(N)C2	318 ± 3	290 ± 3  (ring closure (ring of 4))
C=C=CC(C)(N)CB(N)O	355 ± 3	118 ± 3
C/C(=C/C(C)(C)N)OB=N	362 ± 3	194 ± 3

---

Reactions of CC1CNC1=S.N/C(=C\F)CS
C[C@@H]1CN=C1S[C@H](F)[C@@H](N)CS	185 ± 4	-24 ± 4  (addition)

---

Reactions of C/C=C/OCC(O)O
C/C=C/OCC=O.O	201 ± 1	46 ± 1  (loss of water)
C=C(O)O.CCC=O	236 ± 1	10 ± 1
C/C=C/O/C=C/O.O	320 ± 1	89 ± 1  (loss of water)
C/C=C/OC.O=CO	350 ± 1	4 ± 1  (loss of formic acid)

---

Reactions of CC1=C(C)OC(N)(CN=O)C1
CC(=O)C(C)CC(=N)CN=O	183 ± 3	11 ± 3
C/C(O)=C(\C)CC(=N)CN=O	193 ± 3	51 ± 3
CC1=C(C)OC(N)(/C=[NH+]/[O-])C1	236 ± 3	-17 ± 3
CC(C)=C(C)OC(=N)CN=O	290 ± 3	60 ± 3

---

Reactions of CSC1COCNO1
CSC1COC[NH+]1[O-]	235 ± 9	77 ± 2  ([1,2] shift of a group)
CSC(O)COC=N	239 ± 9	-158 ± 2
C=NOC(CO)SC	269 ± 2	7 ± 2
CSCC1OCNO1	290 ± 2	-6 ± 2
C1=CONCO1.CS	296 ± 2	90 ± 2  (loss of methanethiol)
CS[C@@H]1CO[C@H](N)O1	304 ± 2	-167 ± 2
CS/C=C/OCNO	328 ± 3	51 ± 2
C=C(ONCO)SC	338 ± 2	41 ± 2

---

Reactions of C=C/C(N=C)=C(\C)Cl
C=N/C(=C/C)C(=C)Cl	168 ± 2	4 ± 2  ([1,5] hydrogen shift)
C=NC1=CCC1(C)Cl	173 ± 2	16 ± 2  (ring closure (ring of 4))
C=CC1=NCC1(C)Cl	181 ± 2	-7 ± 2  (ring closure (ring of 4))
C#N.CC=C=C(C)Cl	247 ± 2	68 ± 2  (loss of hydrogen cyanide)
C=C/C(=N/C)C(=C)Cl	248 ± 2	6 ± 2  ([1,5] hydrogen shift)
[CH]/N=C(\C=C)C(C)Cl	248 ± 2	98 ± 2  ([1,4] hydrogen shift)
C=C=C(C=C)N=C.Cl	302 ± 2	132 ± 2  (loss of hydrogen chloride)
C#C.CN=C=C(C)Cl	335 ± 2	215 ± 2  (loss of acetylene)
C=C/C(=N\C)C(=C)Cl	393 ± 3	15 ± 2  ([1,5] hydrogen shift)

---

Reactions of CCCC(N)C(C)=C=O
CC#CO.CCCC=N	205 ± 3	201 ± 3
C[C@@H]1C(=O)CCC[C@@H]1N	268 ± 3	-111 ± 3

---

Reactions of F/C(Cl)=C/C(S)CS
C=S.FC(Cl)/C=C/S	204 ± 2	105 ± 2
F[C@@H](Cl)[C@H]1SC[C@H]1S	229 ± 9	-26 ± 2
FC(S)(Cl)/C=C\CS	256 ± 9	14 ± 2  ([1,3] shift of a group)
F[C@@H](Cl)[C@H]1S[C@@H]1CS	265 ± 2	-34 ± 2
F[C@@H](Cl)[C@H]1S[C@H]1CS	269 ± 9	-26 ± 2

---

Reactions of C=NC1NN1.N#CC(=S)CF
N=C(CN=C1NN1)C(=S)CF	167 ± 3	-59 ± 3  (addition)

---

Reactions of CBC1(C)CC1.CSN1C=CO1
C=CN(OB(C)C1(C)CC1)SC	182 ± 4	-314 ± 4

---

Reactions of C[N+]#C[SiH]([BH2-]Cl)CN
C/N=C/[SiH](BCl)CN	107 ± 2	-23 ± 2  ([1,3] hydrogen shift)
B[SiH](Cl)CN.[C-]#[N+]C	130 ± 2	81 ± 2
B[Si](Cl)(/C=N\C)CN	142 ± 3	-23 ± 3